Calculated barriers (electronic energies, gas phase; closed-shell steps only; from a machine-learned potential, ±0.8 kcal/mol)

Start: CCOC(=S)COC(F)(F)F

| product | barrier (kcal/mol) |
|---|---|
| C=C.O=C(S)COC(F)(F)F | 48 |
| CCSC(=O)COC(F)(F)F | 49 |
| CCO/C(S)=C\OC(F)(F)F | 60 |
| CCOC1(OC(F)(F)F)CS1 | 63 |
| C=C.OC(=S)COC(F)(F)F | 67 |
| CC=O.FC(F)(F)OCC=S | 70 |

---

Start: COC(=S)Cc1ccc(N)cc1

| product | barrier (kcal/mol) |
|---|---|
| CO.Nc1ccc(C=C=S)cc1 | 82 |
| COC(=S)CC1=CCC(=N)C=C1 | 89 |

---

Start: CC(=O)C1C[OH+]1

| product | barrier (kcal/mol) |
|---|---|
| CC(=[OH+])C1CO1 | 1 |
| CC1=[O+]C1CO | 27 |
| C=CO.CC#[O+] | 34 |